Computed reactions and their energies (gas phase, no zero-point energy; machine-learned potential, ±0.6 kcal/mol)

reaction, reaction energy (kcal/mol)
C=C1N=C(C)C(=C)SN1 -> C=C1SN=C(C)N=C1C | -14.9
C=C1N=C(C)C(=C)SN1 -> C=C1NSC(=C)C(=C)N1 | 9.0
C=C1N=C(C)C(=C)SN1 -> C=C1[N-]C(=C)C(=C)S[NH2+]1 | 52.1
C=C1N=C(C)C(=C)SN1 -> C=C1N=C(C)C2(C)SN12 | -0.5